Computed reactions, easiest found (gas phase, electronic energies; products apart; from a machine-learned potential, ±0.7 kcal/mol)

product, barrier, reaction energy (kcal/mol)

CCOC(N)(CC=O)OC
C=CO.CCOC(=N)OC	44.0	17.1
CCOC(=N)CC=O.CO	46.7	10.5  (loss of methanol)
CCO.COC(=N)CC=O	50.7	10.5  (loss of ethanol)
CCO[C@@]1(OC)C[C@@H](O)N1	52.9	9.8
CCO/C(N)=C\C=O.CO	58.3	16.0  (loss of methanol)
CCO/C(=C\C=O)OC.N	65.0	16.6  (loss of ammonia)
CO[C@@]1(N)C[C@H](O)[C@@H](C)O1	80.4	-11.0